[R]c1ccco1 with hydroxyborane (addition): computed barriers against R (gas phase, electronic energies; relative to separate molecules; lowest routes found; ±3 kJ/mol)

R = bromo: BO.Brc1ccco1 → OB[C@@H]1C=C[C@@H](Br)O1

| R | barrier (kJ/mol) | reaction energy (kJ/mol) |
|---|---|---|
| isopropyl | 133 | -54 |
| cyclopropyl | 135 | -49 |
| hydroxymethyl | 136 | -47 |
| chloro | 137 | -88 |
| bromo | 138 | -95 |
| methoxymethyl | 139 | -59 |
| chloromethyl | 141 | -59 |
| 2-hydroxyethyl | 141 | -48 |
| dimethylphosphino | 143 | -50 |
| fluoromethyl | 144 | -58 |
| 4-pyridyl | 147 | -39 |
| trimethylsilyl | 147 | -33 |
| cyano | 160 | -47 |
| methoxycarbonyl | 161 | -47 |